[R]C(=O)C1CC1: calculated barriers against R (gas phase, electronic energies; closed-shell steps only; lowest routes found)

R = dimethylphosphino: CP(C)C(=O)C1CC1 → C=C/C=C(\O)P(C)C

R,barrier / kcal/mol,reaction energy / kcal/mol
dimethylphosphino,63 ± 2,+3 ± 1
silyl,63 ± 1,-2 ± 1
H,63 ± 2,+1 ± 1
formyl,63 ± 2,-8 ± 1
cyanomethyl,64 ± 2,+2 ± 1
carbamoyl,64 ± 2,-1 ± 1
chloromethyl,64 ± 2,+1 ± 1
fluoromethyl,64 ± 2,+2 ± 1
2-furyl,65 ± 2,+3 ± 1
methyl,65 ± 2,+3 ± 1
ethyl,65 ± 2,+4 ± 1
tert-butyl,66 ± 2,+4 ± 1
4-cyanophenyl,66 ± 1,+2 ± 1
ethynyl,67 ± 1,0 ± 1
methylthio,70 ± 2,+12 ± 1
amino,71 ± 2,+15 ± 1
chloro,71 ± 2,+11 ± 1